Computed barriers for different R in [R]c1ccccc1 with phosphaethene ([4+2] cycloaddition) (gas phase, electronic energies; relative to separate molecules; lowest routes found; ±0.8 kcal/mol)

R = silyl: C=P.[SiH3]c1ccccc1 → [SiH3][C@@]12C=C[C@@H](C=C1)CP2

barrier, kcal/mol
C=P.[SiH3]c1ccccc1 → [SiH3][C@@]12C=C[C@@H](C=C1)CP2: 19
C=P.CC(C)c1ccccc1 → CC(C)[C@@]12C=C[C@@H](C=C1)CP2: 19
C=P.c1ccccc1 → C1=C[C@@H]2C=C[C@H]1CP2: 19
C=P.OB(O)c1ccccc1 → OB(O)[C@@]12C=C[C@@H](C=C1)CP2: 19
C=P.c1ccc(C2CC2)cc1 → C1=C[C@@]2(C3CC3)C=C[C@@H]1CP2: 19